Computed reactions and their energies (gas phase, no zero-point energy; reactants and products apart)

{
 "reactant": "NC(=S)CCS.OC(CCl)N=S",
 "reactions_kj_mol": [
  {
   "product": "NC(=S)CCS.O/C(CCl)=N\\S",
   "reaction_energy": -98,
   "error": 9,
   "type": "[1,3] hydrogen shift"
  },
  {
   "product": "NC(S)(CCS)S/N=C(/O)CCl",
   "reaction_energy": -117,
   "error": 9,
   "type": "addition"
  },
  {
   "product": "N=C(CCS)SN(S)C(O)CCl",
   "reaction_energy": -77,
   "error": 9,
   "type": "addition"
  }
 ]
}

{
 "reactant": "C=P.[N-]=[N+]=NC(=O)COc1ccccc1",
 "reactions_kj_mol": [
  {
   "product": "O=C(COc1ccccc1)N1N=NCP1",
   "reaction_energy": -157,
   "error": 4,
   "type": "[3+2] cycloaddition"
  },
  {
   "product": "N=[N+](C=P)/N=C(\\[O-])COc1ccccc1",
   "reaction_energy": 16,
   "error": 4,
   "type": "addition"
  }
 ]
}

{
 "reactant": "C=C(C#N)/C(C)=C\\N",
 "reactions_kj_mol": [
  {
   "product": "C/C(C#N)=C(/C)C=N",
   "reaction_energy": 0,
   "error": 2,
   "type": "[1,5] hydrogen shift"
  },
  {
   "product": "CC1=C[NH2+]C[C-]1C#N",
   "reaction_energy": 141,
   "error": 2,
   "type": "ring closure (ring of 5)"
  },
  {
   "product": "CC1=C(C#N)CC1N",
   "reaction_energy": 42,
   "error": 2,
   "type": "ring closure (ring of 4)"
  },
  {
   "product": "C#N.C=C=C(C)C=N",
   "reaction_energy": 171,
   "error": 2,
   "type": "loss of hydrogen cyanide"
  },
  {
   "product": "C=C1C(=N)NC=C1C",
   "reaction_energy": -25,
   "error": 2
  }
 ]
}

{
 "reactant": "CCCC(=O)N=[N+]=[N-]",
 "reactions_kj_mol": [
  {
   "product": "CCCc1nnno1",
   "reaction_energy": 53,
   "error": 2,
   "type": "ring closure (ring of 5)"
  },
  {
   "product": "CCCN=C=O.N#N",
   "reaction_energy": -222,
   "error": 2,
   "type": "loss of nitrogen"
  },
  {
   "product": "CCC=C=O.[N-]=[N+]=N",
   "reaction_energy": 150,
   "error": 2
  },
  {
   "product": "CCC/N=N\\N=C=O",
   "reaction_energy": 72,
   "error": 2,
   "type": "[1,4] shift of a group"
  },
  {
   "product": "CC/C=C(\\O)N=[N+]=[N-]",
   "reaction_energy": 86,
   "error": 2,
   "type": "[1,3] hydrogen shift"
  }
 ]
}